Isomers by computed energy, kJ/mol (gas phase, electronic energies; best shapes found)

CSOCOCl  0
CSC(Cl)OO  11 ± 2
CSCOOCl  177 ± 2

CC1=NCOC1(C)C#N  0
C=NC(C)(C#N)C(C)=O  33 ± 3
C=NC(C)(O)C(=C)C#N  65 ± 3
C=NC(=C)C(C)(O)C#N  83 ± 3
C=C(C#N)O/C(C)=N\C  86 ± 3
C=N[C@]1(C)O[C@@]1(C)C#N  104 ± 3
C=NC(=C)OC(C)=C=N  227 ± 3
C=N/C(C)=[O+]/[C-](C)C#N  247 ± 9

COC(=N)C1=CBNCC=N1  0
COC1=NBN2CCN=C1C2  75 ± 3
C=NB/C=C(\N=C)C(=N)OC  130 ± 3
COC(=N)C1=NCCN2BC12  153 ± 3
COC(=N)C1=NCCNB=C1  174 ± 3
BC1N=CCN=C1C(=N)OC  195 ± 3

N[C@H]1OC[C@H](Cl)[C@H]1O  0
N=COCC(Cl)CO  33 ± 2
NCOCC(Cl)C=O  59 ± 2
NCOC/C(Cl)=C\O  79 ± 2